Calculated reaction path (electronic energies, gas phase; machine-learned potential, ±0.5 kcal/mol)

S[C@H](Br)[C@H]1CO1 → Br.S=CC1CO1 (loss of hydrogen bromide)

Start (Å)
S -0.374 1.172 -1.494
C -0.199 -0.485 -0.829
Br -1.616 -1.702 -1.447
C -0.213 -0.460 0.675
C 0.513 0.559 1.432
O -0.911 0.615 1.285
H 0.151 0.867 -2.685
H 0.713 -0.944 -1.193
H -0.379 -1.427 1.133
H 0.859 0.318 2.428
H 1.051 1.331 0.899

Saddle point (Å), 37.1 kcal/mol above the start
S -0.518 1.048 -1.504
C -0.068 -0.275 -0.624
Br -1.290 -1.923 -2.666
C -0.153 -0.282 0.831
C 0.652 0.693 1.601
O -0.748 0.854 1.439
H -0.482 0.287 -2.655
H 0.334 -1.131 -1.154
H -0.375 -1.241 1.281
H 0.979 0.411 2.592
H 1.264 1.403 1.061

Product (Å), +12.4 kcal/mol from the start
S -0.683 1.041 -1.342
C -0.381 -0.230 -0.391
Br -0.542 -1.715 -3.791
C -0.207 -0.168 1.074
C 0.782 0.763 1.653
O -0.608 1.025 1.729
H -0.654 -0.472 -3.074
H -0.282 -1.223 -0.826
H -0.424 -1.081 1.613
H 1.263 0.504 2.587
H 1.329 1.402 0.971

Bond lengths, start to saddle to product (Å; atoms in order): S1–H7 1.34, 1.38, 2.30; C2–Br3 1.97, 2.89, 3.71; Br3–H7 3.35, 2.35, 1.44


CC#CC(C)(CC)NC → C=C.CC=C=C(C)NC (loss of ethylene)

Start (Å)
C 3.221 0.225 -1.950
C 1.966 0.212 -1.205
C 0.934 0.200 -0.581
C -0.339 0.183 0.159
C -1.458 -0.243 -0.805
C -0.233 -0.794 1.341
C 0.055 -2.235 0.948
N -0.519 1.544 0.698
C -1.827 1.841 1.267
H 3.504 -0.784 -2.245
H 4.025 0.639 -1.344
H 3.131 0.828 -2.852
H -1.204 -1.177 -1.299
H -2.398 -0.381 -0.270
H -1.598 0.519 -1.572
H 0.552 -0.417 1.997
H -1.169 -0.750 1.902
H 0.960 -2.300 0.347
H 0.195 -2.846 1.839
H -0.765 -2.670 0.378
H -0.318 2.202 -0.043
H -1.993 1.240 2.159
H -1.834 2.884 1.572
H -2.670 1.680 0.586

Saddle point (Å), 60.7 kcal/mol above the start
C 2.853 -0.724 -1.843
C 1.657 -0.485 -0.996
C 0.689 0.325 -0.844
C -0.458 0.536 -0.105
C -1.774 0.291 -0.825
C -0.387 -1.094 1.172
C 0.690 -1.978 1.004
N -0.411 1.642 0.817
C -1.658 2.030 1.452
H 2.930 -1.779 -2.104
H 3.762 -0.453 -1.307
H 2.806 -0.141 -2.760
H -1.684 -0.589 -1.457
H -2.589 0.131 -0.122
H -2.032 1.145 -1.453
H -0.359 -0.426 2.022
H -1.369 -1.449 0.889
H 1.429 -1.331 -0.086
H 1.506 -1.954 1.715
H 0.514 -2.936 0.534
H 0.047 2.433 0.391
H -2.044 1.201 2.042
H -1.455 2.852 2.135
H -2.445 2.346 0.759

Product (Å), +22.2 kcal/mol from the start
C 2.354 -0.052 -2.373
C 1.591 -0.443 -1.140
C 0.479 0.122 -0.738
C -0.631 0.599 -0.216
C -1.984 0.090 -0.620
C 0.022 -1.953 1.908
C 0.887 -2.910 2.234
N -0.614 1.555 0.828
C -1.496 2.706 0.676
H 2.464 -0.906 -3.042
H 3.358 0.289 -2.118
H 1.842 0.744 -2.909
H -1.876 -0.758 -1.289
H -2.544 -0.218 0.264
H -2.565 0.857 -1.134
H 0.135 -0.935 2.249
H -0.832 -2.159 1.277
H 1.994 -1.261 -0.547
H 1.743 -2.707 2.862
H 0.763 -3.925 1.884
H 0.335 1.849 1.006
H -2.533 2.378 0.677
H -1.357 3.362 1.531
H -1.314 3.277 -0.240

Changing bonds at start, saddle and product (Å; atoms numbered as listed): C4–C6 1.54, 2.07, 3.38; C7–H18 1.09, 1.47, 3.42; C2–H18 3.12, 1.26, 1.09


C/C(=C\S)CNN → CC(C=S)CNN

Start (Å)
C 0.882 -0.883 -1.694
C 0.194 -0.592 -0.395
C -0.064 -1.522 0.529
S 0.428 -3.204 0.361
C -0.188 0.846 -0.184
N -0.567 1.147 1.186
N -0.849 2.529 1.395
H 0.425 -0.311 -2.502
H 0.827 -1.939 -1.954
H 1.936 -0.599 -1.652
H -0.578 -1.261 1.443
H -0.285 -3.659 1.392
H -1.037 1.094 -0.828
H 0.650 1.479 -0.523
H 0.201 0.919 1.802
H -0.281 3.104 0.777
H -1.815 2.683 1.139

Saddle point (Å), 49.7 kcal/mol above the start
C 0.890 -1.073 -1.587
C 0.365 -0.629 -0.282
C 0.391 -1.555 0.813
S 1.165 -3.112 0.774
C -0.242 0.731 -0.177
N -0.661 1.093 1.162
N -1.217 2.401 1.240
H 0.607 -0.409 -2.401
H 0.566 -2.099 -1.785
H 1.981 -1.146 -1.521
H 0.121 -1.144 1.781
H -0.606 -1.894 0.346
H -1.117 0.788 -0.832
H 0.491 1.441 -0.601
H 0.134 1.085 1.788
H -0.788 3.020 0.556
H -2.200 2.331 1.018

Product (Å), +1.7 kcal/mol from the start
C 0.395 -1.292 -1.620
C -0.168 -0.900 -0.266
C 0.523 -1.549 0.898
S 1.938 -2.330 0.874
C -0.130 0.626 -0.105
N -0.724 1.074 1.145
N -0.774 2.497 1.257
H -0.176 -0.806 -2.412
H 0.348 -2.368 -1.767
H 1.438 -0.993 -1.710
H -0.005 -1.456 1.846
H -1.221 -1.191 -0.196
H -0.714 1.064 -0.917
H 0.909 0.970 -0.225
H -0.166 0.761 1.928
H 0.017 2.920 0.780
H -1.613 2.805 0.784

Bond lengths, start to saddle to product (Å; atoms in order): S4–H12 1.33, 2.19, 3.52; C2–H12 3.58, 1.71, 1.09